Ring closure (ring of 4), calculated (gas phase, electronic energies; closed-shell steps only; ±0.03 eV)

reaction energy, barrier in eV
- C=C(O)C(=O)SC → CSC1=C(O)CO1: 1.88, 2.99
- C/C=C(/N=N/C(=O)O)OC → COC1=NN(C(=O)O)C1C: -0.45, 1.25
- C=NC(=C=NO)CCl → O/N=C1\CN=C1CCl: -0.61, 1.15
- CN1CC=C(Br)C(=O)C1=S → CN1CC2OC(=C2Br)C1=S: 3.08, 3.91
- C=Cc1ccc([SiH3])c(O)c1Cl → OC1=C(Cl)C2=CCC2C=C1[SiH3]: 1.81, 2.58
- COC(=C=NC=C=N)C=O → CO/C(C=O)=C1/N=CC1=N: -0.59, 1.16